Calculated reactions, lowest barriers found (gas phase, electronic energies; reactants and products apart; from a machine-learned potential)

Reactions of CC1=C2CN2C(S)O1

| product | reaction energy (kcal/mol) | barrier (kcal/mol) | kind |
|---|---|---|---|
| C=C(/N=C/S)C(C)=O | -52.1 ± 0.6 | 20.1 ± 0.6 |  |
| C=C(/N=C\S)C(C)=O | -51.9 ± 0.6 | 24.9 ± 2.1 |  |
| CC(OC=S)C1=NC1 | -20.0 ± 0.6 | 27.5 ± 0.6 |  |
| C/C(O)=C1\CN1C=S | -18.2 ± 0.6 | 37.2 ± 0.6 |  |

Reactions of CC1CC=NS1.CS/C(C)=N/N

| product | reaction energy (kcal/mol) | barrier (kcal/mol) | kind |
|---|---|---|---|
| CS[C@](C)(N=N)N1CC[C@@H](C)S1 | 6.2 ± 0.8 | 38.2 ± 0.8 | addition |
| CS/C(C)=N/N[C@H]1C[C@H](C)SN1 | -11.4 ± 0.8 | 42.6 ± 0.9 | addition |

Reactions of [NH2+]=CCC[N+](=O)[O-]

| product | reaction energy (kcal/mol) | barrier (kcal/mol) | kind |
|---|---|---|---|
| N/C=C/C[N+](=O)O | 20.1 ± 0.5 | 23.0 ± 0.5 | [1,4] hydrogen shift |
| [NH2+]=CC/C=[N+](\[O-])O | 5.3 ± 0.5 | 64.1 ± 0.5 | [1,3] hydrogen shift |
| [NH2+]=CCCON=O | -2.9 ± 0.5 | 67.0 ± 0.5 | [1,2] shift of a group |

Reactions of C/N=C(/C)C1=CNC1

| product | reaction energy (kcal/mol) | barrier (kcal/mol) | kind |
|---|---|---|---|
| C=C(C=N)/C(C)=N\C | -15.6 ± 0.6 | 30.2 ± 0.6 | ring opening |

Reactions of CC(CO)C(=O)C#N

| product | reaction energy (kcal/mol) | barrier (kcal/mol) | kind |
|---|---|---|---|
| C/C=C(\O)C#N.C=O | 25.3 ± 0.6 | 39.4 ± 0.6 | loss of formaldehyde |
| CC1COC(=N)C1=O | -6.5 ± 0.6 | 63.5 ± 0.6 |  |
| C=CCO.N=C=C=O | 71.1 ± 0.6 | 73.5 ± 0.6 |  |

Reactions of CC(C)N(N)CC=N

| product | reaction energy (kcal/mol) | barrier (kcal/mol) | kind |
|---|---|---|---|
| C=CN.CC(C)N=N | 10.3 ± 0.6 | 49.3 ± 0.6 |  |
| CC(C)/N=C/C=N.N | -17.6 ± 0.6 | 58.6 ± 0.6 | loss of ammonia |
| CC(C)/N=C\C=N.N | -12.2 ± 0.6 | 64.2 ± 0.6 | loss of ammonia |
| CC(C)N1CC(N)N1 | 2.2 ± 0.6 | 66.4 ± 0.6 |  |
| CC(C)N(N)/C=C/N | -1.1 ± 0.6 | 83.8 ± 0.6 | [1,3] hydrogen shift |